Calculated reactions, lowest barriers found (gas phase, no zero-point energy; reactants and products apart)

reaction, barrier, reaction energy (kcal/mol)
C=C(Cl)N(O)CO>>C/C(Cl)=N/O.C=O,35.3 ± 0.5,2.0 ± 0.5
C=C(Cl)N(O)CO>>C/C(Cl)=N\O.C=O,41.4 ± 0.5,4.3 ± 0.5
C=C(Cl)N(O)CO>>C=C(Cl)NO.C=O,52.9 ± 0.5,18.5 ± 0.5
C=C(Cl)N(O)CO>>C=C(Cl)/N=C\O.O,54.1 ± 2.1,-34.4 ± 0.5
C=C(Cl)N(O)CO>>C=C(Cl)/N=C/O.O,64.0 ± 0.5,-38.1 ± 0.5
C=C(Cl)N(O)CO>>CC1(Cl)OCN1O,71.3 ± 0.5,1.6 ± 0.5
CC(F)C1C=C1.CC1=C(C=N)NO1>>C[C@@H](F)[C@@H]1C[C@H]1[C@]1(C)ON=C1C=N,14.9 ± 0.9,-65.3 ± 0.9
CC(F)C1C=C1.CC1=C(C=N)NO1>>C[C@@H](F)[C@H]1[C@@H]2NC=C3NO[C@]3(C)[C@@H]21,19.3 ± 0.9,-53.3 ± 0.9